[R]C1CO1 with methoxide (hydrogen transfer between molecules): computed barriers for 5 substituents R (gas phase, no zero-point energy; relative to the pair in contact; products in contact; lowest routes found)

R = 4-fluorophenyl: C[O-].Fc1ccc(C2CO2)cc1 → CO.Fc1ccc([C-]2CO2)cc1

| R | barrier (kcal/mol) | reaction energy (kcal/mol) |
|---|---|---|
| phenoxy | 7.3 ± 0.5 | +6.0 ± 0.5 |
| vinyl | 7.3 ± 0.3 | +6.7 ± 0.3 |
| isopropenyl | 9.3 ± 0.3 | +8.6 ± 0.3 |
| 4-fluorophenyl | 9.5 ± 0.8 | +8.8 ± 0.8 |
| propargyl | 11.6 ± 0.3 | +11.3 ± 0.3 |